Calculated reactions and barriers (gas phase, electronic energies; products apart; closed-shell steps only)

C=[C:1]=C(C)C([SH:2])=[C:3]=O → C=[CH:1]/C(C)=C1\[S:2][C:3]1=O (rearrangement): broken S2–H4; formed C1–H4, S2–C3; barrier 27.2 ± 0.6 kcal/mol; reaction energy -13.6 ± 0.6 kcal/mol

C=[C:1]=C(C)[C:2](S)=[C:3]=O → C=[C:1]1C(C)=[C:2]1S.[O+]#[C-:3] (loss of carbon monoxide): broken C2–C3; formed C1–C2; barrier 51.3 ± 0.6 kcal/mol; reaction energy 17.7 ± 0.6 kcal/mol

C=C=C(C)C([SH:1])=[C:2]=O → C=C=C(C)C(=[S:1])[CH:2]=O ([1,3] hydrogen shift): broken S1–H3; formed C2–H3; barrier 54.1 ± 2.1 kcal/mol; reaction energy -3.2 ± 0.6 kcal/mol

C/N=C(/C)[CH2:1][CH2:2][Br:3] → C/N=C(/C)[CH:1]=[CH2:2].[BrH:3] (loss of hydrogen bromide): broken C1–H4, C2–Br3; formed Br3–H4; barrier 57.5 ± 0.5 kcal/mol; reaction energy 18.9 ± 0.5 kcal/mol

C/[C:2](C[CH2:3][Br:4])=N/[CH3:1] → C[C:2](C[CH3:3])(N=[CH2:1])[Br:4] (rearrangement): broken C1–H5, C3–Br4; formed C2–Br4, C3–H5; barrier 62.4 ± 0.5 kcal/mol; reaction energy -3.2 ± 0.5 kcal/mol

C/[N:1]=C(\CCBr)[CH3:2] → C[NH:1]C(CCBr)=[CH2:2] ([1,3] hydrogen shift): broken C2–H3; formed N1–H3; barrier 64.0 ± 0.5 kcal/mol; reaction energy 1.5 ± 0.5 kcal/mol

C/C(=N/[CH3:1])[CH2:2][CH2:3]Br → Br[CH3:3].CC(N=[CH2:1])=[CH2:2] (loss of bromomethane): broken C1–H4, C2–C3; formed C3–H4; barrier 83.2 ± 2.1 kcal/mol; reaction energy 24.1 ± 0.5 kcal/mol

C/N=[C:1](/C)[CH2:2][CH2:3]Br → Br[CH:3]=[CH2:2].C/N=[CH:1]/C (fragmentation): broken C1–C2, C3–H4; formed C1–H4; barrier 84.9 ± 2.1 kcal/mol; reaction energy 26.9 ± 0.5 kcal/mol